Computed reactant, transition state and product (electronic energies, gas phase; ±0.4 kcal/mol)

C/C(S)=C(\C)C(C)N → C[C@@H]1S[C@@]1(C)[C@@H](C)N

Start (Å)
C 1.80 1.39 -1.16
C 0.82 0.34 -0.74
S 0.60 -0.93 -1.98
C 0.10 0.33 0.39
C 0.15 1.45 1.40
C -0.87 -0.77 0.80
C -2.12 -0.80 -0.08
N -0.18 -2.05 0.95
H 1.46 1.89 -2.06
H 1.97 2.13 -0.39
H 2.77 0.93 -1.39
H 1.87 -0.95 -2.39
H 0.77 2.29 1.10
H 0.52 1.07 2.35
H -0.86 1.82 1.57
H -1.20 -0.51 1.81
H -1.88 -1.07 -1.11
H -2.83 -1.53 0.31
H -2.60 0.18 -0.09
H 0.17 -2.37 0.05
H -0.84 -2.75 1.27

Saddle point (Å), 45.4 kcal/mol above the start
C 2.18 1.22 -0.71
C 1.15 0.11 -0.62
S 0.84 -0.75 -2.22
C 0.11 0.22 0.33
C -0.13 1.51 1.05
C -0.84 -0.89 0.62
C -2.17 -0.59 -0.10
N -0.28 -2.20 0.32
H 1.74 2.10 -1.17
H 2.58 1.49 0.27
H 3.00 0.89 -1.35
H 1.58 -0.91 -0.36
H -0.44 2.28 0.34
H 0.79 1.88 1.51
H -0.89 1.41 1.82
H -1.03 -0.87 1.70
H -2.01 -0.60 -1.17
H -2.90 -1.35 0.17
H -2.57 0.39 0.19
H -0.20 -2.33 -0.68
H -0.90 -2.92 0.68

Product (Å), -8.5 kcal/mol from the start
C 2.44 1.16 -0.48
C 1.42 0.06 -0.51
S 0.25 -0.01 -1.92
C -0.00 0.26 -0.13
C -0.48 1.64 0.26
C -0.71 -0.87 0.61
C -2.22 -0.85 0.36
N -0.10 -2.16 0.30
H 2.05 2.10 -0.85
H 2.81 1.30 0.54
H 3.29 0.89 -1.11
H 1.79 -0.92 -0.26
H 0.09 2.41 -0.25
H -0.37 1.78 1.34
H -1.53 1.78 0.01
H -0.53 -0.69 1.68
H -2.41 -0.95 -0.71
H -2.69 -1.69 0.87
H -2.69 0.07 0.72
H -0.23 -2.35 -0.68
H -0.57 -2.89 0.82

Bond lengths, start to saddle to product (Å; atoms in order): S3–H12 1.34, 2.00, 2.44; C2–H12 2.34, 1.13, 1.08; S3–C4 2.73, 2.83, 1.83


CC(=O)OC[C]O → CC(=O)O/C=C\O ([1,2] hydrogen shift)

Start (Å)
C 2.13 1.34 0.89
O 2.40 1.36 -0.38
C 0.84 0.63 1.18
O 0.21 0.16 -0.03
C -0.92 -0.58 0.14
C -1.47 -1.02 -1.18
O -1.37 -0.84 1.22
H 1.71 0.91 -0.90
H 0.18 1.31 1.72
H 1.06 -0.21 1.84
H -0.73 -1.61 -1.71
H -2.37 -1.61 -1.01
H -1.71 -0.15 -1.79

Saddle point (Å), 22.8 kcal/mol above the start
C 1.94 1.39 0.92
O 2.14 1.89 -0.32
C 0.91 0.48 1.04
O 0.24 -0.02 -0.07
C -0.88 -0.79 0.16
C -1.45 -1.27 -1.13
O -1.29 -1.01 1.26
H 1.60 1.42 -0.98
H 0.80 1.72 1.50
H 0.72 -0.04 1.97
H -0.71 -1.86 -1.66
H -2.34 -1.86 -0.93
H -1.71 -0.41 -1.76

Product (Å), -43.8 kcal/mol from the start
C 1.47 1.60 0.93
O 1.87 2.09 -0.27
C 0.59 0.61 1.09
O 0.07 0.04 -0.06
C -0.86 -0.94 0.11
C -1.31 -1.48 -1.21
O -1.24 -1.31 1.19
H 1.43 1.59 -0.96
H 1.92 2.10 1.77
H 0.26 0.22 2.03
H -0.49 -2.02 -1.68
H -2.15 -2.15 -1.06
H -1.59 -0.67 -1.87

Bond lengths, start to saddle to product (Å; atoms in order): C3–H9 1.09, 1.32, 2.10; C1–H9 2.11, 1.33, 1.08